Computed reactions, easiest found (gas phase, no zero-point energy)

{"reactant": "CCC(=C/Cl)/N=C(\\Cl)SC", "reactions_ev": [{"product": "CCC1=N[C@](Cl)(SC)[C@@H]1Cl", "reaction_energy": 0.39, "barrier": 2.25, "error": 0.03, "type": "ring closure (ring of 4)"}, {"product": "CS/C(Cl)=N/C1(CCl)CC1", "reaction_energy": 0.44, "barrier": 3.23, "error": 0.09}, {"product": "CS[C@H](Cl)/N=C1\\[C@@H](C)[C@@H]1Cl", "reaction_energy": 1.38, "barrier": 3.24, "error": 0.09}]}